Easiest reactions found, calculated (electronic energies, gas phase; products apart; closed-shell steps only; machine-learned potential)

# CC#CC(C=O)/C=C/c1ccc(OC)cc1

| product | barrier (kcal/mol) | reaction energy (kcal/mol) |
|---|---|---|
| COc1ccc(/C=C/C2=C=C(C)OC2)cc1 | 59.0 ± 0.6 | 23.0 ± 0.7 |

* * *

# CC(=O)C/C=C\C(C=O)NC(C)=O

| product | barrier (kcal/mol) | reaction energy (kcal/mol) |
|---|---|---|
| C=O.CC(=O)/C=C/C=C/NC(C)=O | 61.0 ± 0.9 | 23.6 ± 0.9 |
| CC(=O)N[C@@H](C=O)[C@H]1CC=C(C)O1 | 67.2 ± 0.9 | -0.6 ± 0.9 |
| C.CC(=O)C/C=C\C(C=O)N=C=O | 90.8 ± 0.9 | 19.6 ± 0.9 |

* * *

# O=CC/C=C\S

| product | barrier (kcal/mol) | reaction energy (kcal/mol) |
|---|---|---|
| O[C@@H]1C[C@@H]1C=S | 19.7 ± 0.4 | 13.4 ± 0.4 |
| OC1CC=CS1 | 36.9 ± 0.4 | -11.0 ± 0.4 |
| O=CCCC=S | 52.4 ± 0.4 | -1.3 ± 0.4 |
| C=CC=S.C=O | 53.2 ± 0.4 | 26.9 ± 0.4 |
| O=C/C=C\C=S.[H][H] | 57.6 ± 0.4 | 32.5 ± 0.4 |
| S=CC1CCO1 | 66.3 ± 2.0 | 21.0 ± 0.4 |

* * *

# NC(=O)/C=C/C(C=O)CF

| product | barrier (kcal/mol) | reaction energy (kcal/mol) |
|---|---|---|
| N=C(O)/C=C/C(C=O)CF | 46.0 ± 0.7 | 10.2 ± 0.7 |
| C=C(C=O)/C=C/C(N)=O.F | 55.8 ± 0.7 | 2.4 ± 0.7 |
| NC(O)=C=CC(C=O)CF | 64.9 ± 0.7 | 38.5 ± 0.7 |
| N/C(O)=C/C=C(\C=O)CF | 70.4 ± 0.7 | 10.9 ± 0.7 |
| C=CC(C=O)CF.N=C=O | 81.7 ± 0.7 | 16.6 ± 0.7 |
| O=C[C@@H](CF)C[C@H]1NC1=O | 83.9 ± 0.7 | 32.6 ± 0.7 |

* * *

# CC(=O)OC(C=O)/C=C/S(C)(=O)=O

| product | barrier (kcal/mol) | reaction energy (kcal/mol) |
|---|---|---|
| CC12OC(C=O)C(C=S(C)(=O)O1)O2 | 61.6 ± 0.9 | 43.5 ± 0.9 |
| CC(=O)O/C(C=O)=C/C=S(C)(=O)O | 69.5 ± 0.9 | 34.5 ± 0.9 |

* * *

# C#C/C=C/CC=O

| product | barrier (kcal/mol) | reaction energy (kcal/mol) |
|---|---|---|
| C#CC(C=C)C=O | 63.3 ± 0.4 | 4.1 ± 0.3 |
| C1=CO[C@@H]2C[C@@H]2C=1 | 65.1 ± 0.3 | 36.8 ± 0.3 |
| C=CC=C=CC=O | 77.9 ± 0.3 | -5.9 ± 0.3 |
| C=C=CC=C.[C-]#[O+] | 83.9 ± 0.3 | -2.1 ± 0.3 |
| C1=C=COCCC=1 | 92.3 ± 0.3 | 32.2 ± 0.3 |